Calculated reactions, lowest barriers found (electronic energies, gas phase)

reactant: OCC1=N[C@@H]2C[C@H]1O2
product: OC[C@]12N=CC[C@H]1O2
barrier: 1.53 ± 0.03 eV
reaction energy: -0.83 ± 0.02 eV

reactant: OCC1=N[C@@H]2C[C@H]1O2
product: OCC1=COC2CN12
barrier: 1.66 ± 0.09 eV
reaction energy: -0.06 ± 0.03 eV

reactant: OCC1=N[C@@H]2C[C@H]1O2
product: C=C/N=C(\C=O)CO
barrier: 1.86 ± 0.02 eV
reaction energy: -0.72 ± 0.02 eV

reactant: OCC1=N[C@@H]2C[C@H]1O2
product: C=C/C(CO)=N\C=O
barrier: 1.89 ± 0.09 eV
reaction energy: -1.18 ± 0.02 eV